Easiest reactions found, calculated (gas phase, electronic energies; products apart; closed-shell steps only)

{
 "reactant": "C#C[SiH](C)CC",
 "reactions_kcal_mol": [
  {
   "product": "C=C.C=C=[SiH]C",
   "barrier": 64.6,
   "reaction_energy": 57.3,
   "error": 0.4,
   "type": "loss of ethylene"
  },
  {
   "product": "C[SiH]1C=CCC1",
   "barrier": 81.0,
   "reaction_energy": -21.9,
   "error": 2.0
  },
  {
   "product": "CC=C=[SiH]CC",
   "barrier": 95.5,
   "reaction_energy": 30.6,
   "error": 2.0,
   "type": "[1,3] shift of a group"
  },
  {
   "product": "C#C[SiH]=C.CC",
   "barrier": 95.9,
   "reaction_energy": 52.8,
   "error": 0.4,
   "type": "loss of ethane"
  },
  {
   "product": "C#C.C[SiH]1CC1",
   "barrier": 95.9,
   "reaction_energy": 51.5,
   "error": 0.5,
   "type": "loss of acetylene"
  },
  {
   "product": "C#C.C=[SiH]CC",
   "barrier": 96.8,
   "reaction_energy": 63.2,
   "error": 0.5,
   "type": "loss of acetylene"
  },
  {
   "product": "C#C.C/C=[SiH]/C",
   "barrier": 97.6,
   "reaction_energy": 62.0,
   "error": 0.5,
   "type": "loss of acetylene"
  }
 ]
}

* * *

{
 "reactant": "C[C@H]1CN1[C@H](C)N",
 "reactions_kcal_mol": [
  {
   "product": "C/C=N/C(C)CN",
   "barrier": 60.3,
   "reaction_energy": -13.4,
   "error": 0.5
  },
  {
   "product": "CC1CN1.CC=N",
   "barrier": 60.3,
   "reaction_energy": 19.7,
   "error": 0.5
  },
  {
   "product": "C/C(N)=N\\C(C)C",
   "barrier": 68.2,
   "reaction_energy": -24.9,
   "error": 2.1
  },
  {
   "product": "C=CCNC(C)N",
   "barrier": 69.8,
   "reaction_energy": -4.5,
   "error": 0.5
  },
  {
   "product": "C=CN1CC1C.N",
   "barrier": 74.9,
   "reaction_energy": 20.6,
   "error": 0.5,
   "type": "loss of ammonia"
  },
  {
   "product": "C.CC1CN1C=N",
   "barrier": 90.1,
   "reaction_energy": 13.6,
   "error": 2.1,
   "type": "loss of methane"
  }
 ]
}

* * *

{
 "reactant": "C=CC(Cl)C(=O)C(=C)Br",
 "reactions_kcal_mol": [
  {
   "product": "O=C=C(Br)CC/C=C/Cl",
   "barrier": 38.0,
   "reaction_energy": 4.8,
   "error": 0.6,
   "type": "[3,3] sigmatropic shift"
  },
  {
   "product": "C=C/C(Cl)=C(\\O)C(=C)Br",
   "barrier": 68.3,
   "reaction_energy": 4.3,
   "error": 0.6,
   "type": "[1,3] hydrogen shift"
  },
  {
   "product": "Br.C#CC(=O)C(Cl)C=C",
   "barrier": 79.1,
   "reaction_energy": 34.4,
   "error": 0.7,
   "type": "loss of hydrogen bromide"
  },
  {
   "product": "C[C@H]1C=C(Br)C(=O)[C@@H]1Cl",
   "barrier": 87.3,
   "reaction_energy": -24.7,
   "error": 0.6
  }
 ]
}

* * *

{
 "reactant": "C=C(N)[C@H](C)[C@](C)(O)F",
 "reactions_kcal_mol": [
  {
   "product": "C/C=C(/C)N.CC(=O)F",
   "barrier": 32.6,
   "reaction_energy": 7.9,
   "error": 0.6
  },
  {
   "product": "C=C(N)C(C)C(C)=O.F",
   "barrier": 41.7,
   "reaction_energy": 10.9,
   "error": 0.6,
   "type": "loss of hydrogen fluoride"
  },
  {
   "product": "C=C(N)C(C)C(=C)O.F",
   "barrier": 59.8,
   "reaction_energy": 22.2,
   "error": 0.6,
   "type": "loss of hydrogen fluoride"
  },
  {
   "product": "C/C=C(\\C)N.C=C(O)F",
   "barrier": 66.6,
   "reaction_energy": 34.2,
   "error": 0.6
  },
  {
   "product": "C=C(N)CC.CC(=O)F",
   "barrier": 88.9,
   "reaction_energy": 9.1,
   "error": 0.6
  }
 ]
}